Computed reactant, transition state and product (gas phase, electronic energies; from a machine-learned potential, ±0.5 kcal/mol)

C=NC1=C(OC)C1CN → C=N[C]/C(=C\CN)OC (ring opening)

19
reactant, positions in Å
C 3.48 -0.77 -0.31
N 2.48 -0.74 -1.10
C 1.24 -0.46 -0.56
C 0.28 -0.70 0.28
O -0.14 -1.41 1.33
C -1.49 -1.13 1.70
C -0.15 -0.01 -0.97
C -0.51 1.46 -0.99
N -1.93 1.64 -0.66
H 3.40 -0.54 0.75
H 4.44 -1.04 -0.72
H -1.77 -1.90 2.41
H -1.56 -0.15 2.17
H -2.15 -1.17 0.83
H -0.70 -0.59 -1.71
H -0.36 1.85 -2.00
H 0.17 1.99 -0.32
H -2.21 2.60 -0.81
H -2.08 1.44 0.33

19
transition state, 18.4 kcal/mol above the reactant
C 3.65 -0.86 -0.09
N 2.49 -0.65 -0.60
C 1.43 -0.04 -0.17
C 0.24 -0.46 0.31
O -0.09 -1.53 1.05
C -1.49 -1.63 1.35
C -0.45 0.17 -0.74
C -0.58 1.65 -0.95
N -1.97 2.03 -0.66
H 3.91 -0.54 0.91
H 4.39 -1.36 -0.69
H -1.59 -2.49 2.01
H -1.84 -0.73 1.85
H -2.07 -1.80 0.44
H -1.12 -0.44 -1.34
H -0.39 1.88 -2.00
H 0.17 2.16 -0.35
H -2.15 2.97 -1.00
H -2.12 2.05 0.34

19
product, -12.5 kcal/mol relative to the reactant
C 3.52 -0.79 0.94
N 2.43 -0.28 0.52
C 1.45 0.33 0.11
C 0.14 -0.30 0.00
O 0.09 -1.55 0.56
C -1.17 -2.20 0.53
C -0.89 0.32 -0.60
C -0.81 1.69 -1.18
N -1.79 2.56 -0.52
H 3.76 -0.74 1.99
H 4.19 -1.26 0.24
H -1.03 -3.14 1.05
H -1.93 -1.61 1.05
H -1.50 -2.38 -0.49
H -1.86 -0.16 -0.66
H -1.08 1.65 -2.24
H 0.22 2.06 -1.12
H -1.83 3.46 -0.97
H -1.50 2.72 0.44

Changing bonds at start, saddle and product (Å; atoms numbered as listed): C3–C7 1.52, 1.97, 2.45


COCC(N)(F)Cl → COCC(=N)F.Cl (loss of hydrogen chloride)

14
reactant, positions in Å
C 1.89 0.05 -0.37
O 0.72 0.19 -1.17
C -0.33 -0.64 -0.79
C -0.96 -0.26 0.55
N -0.99 1.12 0.75
F -0.27 -0.84 1.58
Cl -2.59 -1.06 0.62
H 2.67 0.62 -0.86
H 2.18 -1.00 -0.32
H 1.73 0.43 0.63
H -0.02 -1.69 -0.71
H -1.10 -0.55 -1.56
H -1.70 1.42 1.40
H -1.03 1.64 -0.11

14
transition state, 28.2 kcal/mol above the reactant
C 2.22 -0.37 -0.21
O 1.14 0.30 -0.83
C -0.11 -0.33 -0.67
C -0.75 0.29 0.53
N -1.68 1.19 0.54
F -0.12 0.12 1.65
Cl -2.90 -1.22 -0.36
H 3.13 0.09 -0.60
H 2.21 -1.43 -0.46
H 2.20 -0.25 0.88
H -0.04 -1.41 -0.52
H -0.74 -0.14 -1.54
H -1.97 1.57 1.42
H -2.39 1.01 -0.18

14
product, 6.1 kcal/mol relative to the reactant
C 2.37 -0.35 -0.23
O 1.22 0.21 -0.84
C 0.01 -0.37 -0.42
C -0.60 0.38 0.73
N -1.81 0.72 0.80
F 0.27 0.65 1.71
Cl -3.71 -0.11 -1.60
H 3.22 0.15 -0.68
H 2.43 -1.42 -0.42
H 2.38 -0.17 0.85
H 0.16 -1.41 -0.11
H -0.69 -0.35 -1.24
H -2.03 1.20 1.67
H -3.01 0.29 -0.58

Changing bonds at start, saddle and product (Å; atoms numbered as listed): C4–Cl7 1.82, 2.77, 3.91; N5–H14 1.01, 1.03, 1.88; Cl7–H14 3.20, 2.29, 1.30


C=COC(=O)CO → O=CCC(=O)CO ([1,3] shift of a group)

13
reactant, positions in Å
C -1.39 0.02 -0.34
C -0.55 0.93 0.53
O -1.05 1.76 1.23
O 0.79 0.77 0.52
C 1.37 -0.16 -0.33
C 2.38 -0.90 0.09
O -2.75 0.25 -0.12
H -1.13 -1.02 -0.12
H -1.14 0.20 -1.39
H 1.00 -0.17 -1.35
H 2.86 -1.58 -0.59
H 2.72 -0.84 1.11
H -2.79 0.98 0.52

13
transition state, 47.0 kcal/mol above the reactant
C -1.25 -0.11 -0.50
C -0.27 0.62 0.41
O -0.55 1.25 1.37
O 0.79 1.34 -0.76
C 1.61 0.36 -0.66
C 1.44 -0.41 0.49
O -1.99 -1.03 0.25
H -0.73 -0.65 -1.28
H -1.88 0.66 -0.95
H 2.24 0.13 -1.52
H 1.74 -1.45 0.49
H 1.56 0.09 1.44
H -2.41 -0.56 0.97

13
product, -5.6 kcal/mol relative to the reactant
C -1.20 -0.70 -0.28
C -0.22 -0.06 0.66
O -0.59 0.41 1.72
O 0.63 1.81 -1.24
C 1.48 1.10 -0.78
C 1.23 0.00 0.23
O -2.50 -0.68 0.24
H -0.88 -1.74 -0.45
H -1.14 -0.17 -1.23
H 2.54 1.22 -1.07
H 1.54 -0.94 -0.23
H 1.86 0.18 1.10
H -2.44 -0.20 1.08

Changing bonds at start, saddle and product (Å; atoms numbered as listed): C2–O4 1.35, 1.74, 2.79; C2–C6 3.48, 1.99, 1.51